Substituent effects on [R]CC(=O)C[O-], computed (gas phase, electronic energies; closed-shell steps only; lowest routes found)

R = trifluoromethyl: O=C(C[O-])CC(F)(F)F → OC1([CH-]C(F)(F)F)CO1

R,barrier / kJ/mol,reaction energy / kJ/mol
trifluoromethyl,198 ± 3,120 ± 3
ethynyl,200 ± 1,92 ± 1
trifluoromethoxy,223 ± 3,150 ± 3
dimethylamino,246 ± 2,184 ± 2
fluoro,246 ± 2,193 ± 2